Isomers by computed energy, kJ/mol (gas phase, electronic energies; best shapes found; from a machine-learned potential, ±3 kJ/mol)

C=C(F)C(=O)NC(=O)F  0
CC1(F)OC(F)=NC1=O  19
CC(=O)C(=O)N=C(F)F  68
CC(F)(OC#N)C(=O)F  103
CC1(F)O/C1=N/C(=O)F  133